Isomers, calculated energies in kJ/mol (electronic energies, gas phase; best shapes found; ±2 kJ/mol)

isomer,energy
C/N=C(\[SiH3])C=C=O,0
CNC([SiH3])=C=C=O,12
CNC1=C(C=O)[SiH2]1,23
CNC(=[SiH2])C=C=O,76
C/N=C(/[SiH3])C#CO,131
CNC(=[SiH2])C#CO,203

isomer,energy
C[SiH2]c1cnn(C)c1,0
C#C/C(=N/NC)[SiH2]C,263
C#CC(/N=N/C)[SiH2]C,270
C=NN1C(=C)C1[SiH2]C,297

isomer,energy
CC1=C(N)OCCC1,0
CC1(C)C=COC1N,13
C=C1C[C@H](C)O[C@H]1N,22
C/C(=C/N)CCC=O,33
C/C(=C\N)CCC=O,36
C=COC(N)C(=C)C,99

isomer,energy
S=C1COC(Br)C1,0
OCC(=S)/C=C/Br,54
S=C1COC1CBr,94
BrC[C@H]1O[C@H]2S[C@@H]12,105
BrC[C@]12OC[C@H]1S2,106
BrC[C@H]1O[C@@H]2S[C@H]12,107
BrC[C@]12CO[C@H]1S2,111
BrC[C@H]1O[C@@]12CS2,125
BrC[C@H]1S[C@]12CO2,127
[S-][C@H]1C=[O+][C@H]1CBr,280

isomer,energy
C[C@H]1CCS[C@@H]1F,0
C[C@H]1CS[C@@H](F)C1,4
CC(C)(F)CC=S,56
CC(CF)CC=S,84
CC(/C=C\S)CF,86
CC(/C=C/S)CF,89
C=C(CF)CCS,94

isomer,energy
CB1CCCN(O)C1,0
C[B-]1(C)CCC[N+]1=O,22
CCCB(C)CN=O,73